Computed reactions, easiest found (gas phase, electronic energies; reactants and products apart; closed-shell steps only; from a machine-learned potential)

{"reactant": "CC1C=CN(C)CN1", "reactions_kcal_mol": [{"product": "C/C=C/C=N/C.C=N", "reaction_energy": 28.5, "barrier": 45.4, "error": 0.6, "type": "retro-[4+2] cycloaddition"}, {"product": "C/C=C\\C=N\\C.C=N", "reaction_energy": 32.1, "barrier": 55.8, "error": 0.6, "type": "retro-[4+2] cycloaddition"}, {"product": "C=NC(C)C/C=N/C", "reaction_energy": 10.2, "barrier": 61.2, "error": 0.6}, {"product": "C=C/C=C\\N(C)CN", "reaction_energy": 15.6, "barrier": 80.7, "error": 0.6}]}

{"reactant": "CN1[C]C=NC1.N=C=C(O)SF", "reactions_kcal_mol": [{"product": "CN1C[N-]C=C1C(=N)C(=O)[SH+]F", "reaction_energy": -36.0, "barrier": 48.6, "error": 0.8, "type": "addition"}]}

{"reactant": "COC1(SN)CCCO1", "reactions_kcal_mol": [{"product": "COC(CCCO)=S=N", "reaction_energy": 34.4, "barrier": 62.6, "error": 0.6}, {"product": "CO.NSC1=CCCO1", "reaction_energy": 23.6, "barrier": 67.3, "error": 0.6, "type": "loss of methanol"}, {"product": "CO/C(=C/CCO)SN", "reaction_energy": 16.6, "barrier": 71.3, "error": 0.7}, {"product": "COC(=O)CCC[NH2+][S-]", "reaction_energy": -3.2, "barrier": 72.3, "error": 0.7}, {"product": "COCCCC(=O)SN", "reaction_energy": -5.8, "barrier": 73.5, "error": 0.6}, {"product": "CSN.O=C1CCCO1", "reaction_energy": -10.6, "barrier": 74.3, "error": 2.1}, {"product": "C=CCC(O)(OC)SN", "reaction_energy": 9.3, "barrier": 85.6, "error": 0.6}, {"product": "CO[C@H]1OCC[C@H]1SN", "reaction_energy": 2.0, "barrier": 86.6, "error": 0.6}]}

{"reactant": "Clc1ccc(C2COOC2)cc1", "reactions_kcal_mol": [{"product": "C=O.O=CCc1ccc(Cl)cc1", "reaction_energy": -35.8, "barrier": 37.9, "error": 0.8, "type": "loss of formaldehyde"}, {"product": "C=C(COO)c1ccc(Cl)cc1", "reaction_energy": 10.8, "barrier": 85.7, "error": 0.8}, {"product": "ClC1C=CC(=C2COOC2)C=C1", "reaction_energy": 26.6, "barrier": 98.0, "error": 0.9, "type": "[1,5] hydrogen shift"}]}

{"reactant": "COCC(N)F", "reactions_kcal_mol": [{"product": "COCC=N.F", "reaction_energy": 17.4, "barrier": 43.0, "error": 0.5, "type": "loss of hydrogen fluoride"}, {"product": "CO/C=C\\N.F", "reaction_energy": 16.4, "barrier": 45.2, "error": 0.4, "type": "loss of hydrogen fluoride"}, {"product": "CO/C=C/N.F", "reaction_energy": 19.1, "barrier": 50.9, "error": 0.4, "type": "loss of hydrogen fluoride"}, {"product": "C=C(N)F.CO", "reaction_energy": 17.0, "barrier": 80.2, "error": 0.4, "type": "loss of methanol"}, {"product": "CO[CH-]C([NH3+])F", "reaction_energy": 76.9, "barrier": 81.9, "error": 0.4, "type": "[1,3] hydrogen shift"}, {"product": "CNC(F)CO", "reaction_energy": -0.8, "barrier": 83.7, "error": 0.4}, {"product": "CC(=N)F.CO", "reaction_energy": 5.5, "barrier": 96.3, "error": 0.4, "type": "loss of methanol"}]}

{"reactant": "C=C1CCOCC1(C)C", "reactions_kcal_mol": [{"product": "C=CC(=C)C(C)(C)CO", "reaction_energy": 12.9, "barrier": 80.1, "error": 0.4}, {"product": "C=C(CC)C(C)(C)C=O", "reaction_energy": 1.6, "barrier": 91.8, "error": 2.0}, {"product": "C=C(CC=O)C(C)(C)C", "reaction_energy": 2.3, "barrier": 93.7, "error": 2.0}]}

{"reactant": "CC(Br)(C=S)/C(=C\\O)CO", "reactions_kcal_mol": [{"product": "Br.C/C(C=S)=C(/C=O)CO", "reaction_energy": 5.1, "barrier": 14.4, "error": 0.7, "type": "loss of hydrogen bromide"}, {"product": "C[C@]1(Br)C(CO)=CO[C@@H]1S", "reaction_energy": -14.1, "barrier": 27.4, "error": 0.8}, {"product": "CC(Br)(CS)/C(C=O)=C\\O", "reaction_energy": -15.2, "barrier": 32.3, "error": 0.7}, {"product": "C[C@]1(Br)CS[C@]1(C=O)CO", "reaction_energy": -13.8, "barrier": 45.7, "error": 2.2}, {"product": "C=C(C=O)C(C)(Br)C=S.O", "reaction_energy": 1.3, "barrier": 65.6, "error": 0.7, "type": "loss of water"}]}

{"reactant": "C=C1CC[C@H](C)[C@@H](O)[C@@H]1F", "reactions_kcal_mol": [{"product": "C/C(=C/F)CCC(C)C=O", "reaction_energy": 15.3, "barrier": 52.7, "error": 0.7}, {"product": "C=C1CCC(C)=CC1F.O", "reaction_energy": 13.8, "barrier": 79.1, "error": 0.7, "type": "loss of water"}, {"product": "C=C1CCC(C)C=C1F.O", "reaction_energy": 11.1, "barrier": 83.8, "error": 0.7, "type": "loss of water"}, {"product": "C=C(CF)CCC(C)C=O", "reaction_energy": 17.4, "barrier": 95.6, "error": 0.7}, {"product": "C=C(CCCC)C(F)C=O", "reaction_energy": 18.4, "barrier": 99.8, "error": 0.7}]}